Computed reactions, easiest found (gas phase, electronic energies; reactants and products apart; from a machine-learned potential)

reaction, barrier, reaction energy (kJ/mol)
CS[C@H]1CS[C@@]1(C)C(C)=O>>C=C(C(C)=O)C(CS)SC,211 ± 9,+8 ± 3
CS[C@H]1CS[C@@]1(C)C(C)=O>>C=CSC.CC(=O)C(C)=S,223 ± 9,+94 ± 3
CS[C@H]1CS[C@@]1(C)C(C)=O>>C=C(O)[C@]1(C)SC[C@@H]1SC,285 ± 3,+39 ± 3
COC1C=C1F.[SiH3]C1=CCO1>>CO[C@H]1C[C@]1(F)[C@@]1([SiH3])C=CO1,126 ± 3,-211 ± 3
C=C(S)CC(=C=O)CS>>O=C1C[C@]2(S)C[C@]12CS,110 ± 3,+7 ± 3
C=C(S)CC(=C=O)CS>>C=C1CC(CS)C(=O)S1,162 ± 3,-136 ± 3
C=C(S)CC(=C=O)CS>>O=C1CC(=S)CC1CS,171 ± 3,-108 ± 3
C=C(S)CC(=C=O)CS>>C=C(S)CC1CSC1=O,196 ± 3,-79 ± 3
C=C(S)CC(=C=O)CS>>O=C=C1CSCC(S)C1,246 ± 9,-77 ± 3
C=C(S)CC(=C=O)CS>>C=C(S)COC#CCS,250 ± 3,+175 ± 3